Loss of formaldehyde, calculated (gas phase, no zero-point energy; products apart; closed-shell steps only; machine-learned potential)

reaction energy, barrier in kJ/mol
- C=C=C(O)C(CO)PS → C=C/C(O)=C/PS.C=O: 9 ± 3, 151 ± 3
- N/C(=C/SCO)OCO → C=O.N/C(O)=C/SCO: 40 ± 3, 221 ± 3
- C=CN(CO)C(C)CCC → C/C=N\C(C)CCC.C=O: 62 ± 3, 214 ± 3
- C=CC(C#N)(CO)C(=N)CC → C=CC(=C=N)C(=N)CC.C=O: 157 ± 3, 197 ± 3
- C=C1CC1(C)CO → C=O.CC1=C(C)C1: 125 ± 1, 223 ± 1
- C=CC(C#N)(CO)C(=N)CC → C=C/C(C#N)=C(/N)CC.C=O: 33 ± 3, 169 ± 3
- C[O+](CCCO)[B-](F)(F)F → C=O.CC[O+](C)[B-](F)(F)F: 82 ± 3, 403 ± 3
- C=CC(C)(CO)NCC → C=CC(C)NCC.C=O: 90 ± 3, 391 ± 3
- C#CC(CO)(CCl)C(C)=N → C#C/C(CCl)=C(\C)N.C=O: 72 ± 3, 123 ± 3